Calculated barriers for different R in [R]CC(N)O (loss of water) (gas phase, electronic energies; products apart; closed-shell steps only; lowest routes found; from a machine-learned potential)

R = isopropyl: CC(C)CC(N)O → CC(C)/C=C/N.O

R,barrier / kcal/mol,reaction energy / kcal/mol
trimethylsilyl,54.4 ± 0.6,11.8 ± 0.6
carbamoyl,55.1 ± 0.5,13.7 ± 0.5
silyl,55.9 ± 0.3,11.3 ± 0.3
tert-butyl,57.6 ± 0.6,13.6 ± 0.6
carboxy,57.6 ± 0.5,9.8 ± 0.5
dimethylphosphino,58.1 ± 0.5,12.3 ± 0.5
methylsulfonyl,58.3 ± 0.6,13.2 ± 0.6
acetyl,58.3 ± 0.5,11.6 ± 0.5
4-pyridyl,58.8 ± 0.7,12.2 ± 0.7
cyano,59.0 ± 0.4,11.6 ± 0.4
H,59.6 ± 0.3,15.8 ± 0.3
cyanomethyl,59.9 ± 0.5,15.5 ± 0.5
4-fluorophenyl,60.1 ± 0.8,13.2 ± 0.8
allyl,60.1 ± 0.5,14.7 ± 0.5
methoxymethyl,60.3 ± 0.5,17.0 ± 0.5
ethynyl,60.4 ± 0.5,12.4 ± 0.4
isopropyl,60.4 ± 0.5,14.7 ± 0.5
oxiranyl,60.5 ± 0.5,15.1 ± 0.5
2-furyl,60.6 ± 0.7,11.7 ± 0.6
methylsulfinyl,60.8 ± 0.5,16.2 ± 0.5
cyclopropyl,60.8 ± 0.5,15.1 ± 0.5
benzyl,61.0 ± 0.8,15.4 ± 0.8
propynyl,61.4 ± 0.5,13.4 ± 0.5
cyclobutyl,61.7 ± 0.6,14.3 ± 0.6
hydroxy,63.6 ± 0.3,18.6 ± 0.3
bromo,63.6 ± 0.3,18.1 ± 0.3
dimethylamino,64.0 ± 0.5,17.2 ± 0.5
hydroxymethyl,64.5 ± 0.4,16.9 ± 0.4
methoxy,65.7 ± 0.4,18.0 ± 0.4
trifluoromethoxy,66.2 ± 0.6,18.9 ± 0.6